Easiest reactions found, calculated (electronic energies, gas phase; reactants and products apart; closed-shell steps only)

**N=C1COC(N)/C1=N\CN**

| product | barrier (eV) | reaction energy (eV) | kind |
|---|---|---|---|
| N=C/C(=N\CN)C(=N)CO | 2.75 ± 0.03 | 0.38 ± 0.03 |  |
| N/C=N/C1=C(N)COC1N | 3.02 ± 0.03 | -0.66 ± 0.03 | [1,5] hydrogen shift |
| NC/N=C1/C(N)=COC1N | 4.22 ± 0.03 | -0.21 ± 0.03 | [1,3] hydrogen shift |

---

**O=C1C=C=CCC1=O**

| product | barrier (eV) | reaction energy (eV) | kind |
|---|---|---|---|
| C#CC1CC(=O)C1=O | 2.23 ± 0.09 | -0.10 ± 0.01 | [1,3] shift of a group |
| O=C1C=CC2=CC12O | 2.58 ± 0.02 | 1.00 ± 0.02 |  |
| O=C1C=C=CC=C1O | 2.98 ± 0.01 | -0.04 ± 0.02 | [1,3] hydrogen shift |
| O=C1CC=C=C=C1O | 3.19 ± 0.02 | 0.72 ± 0.01 | [1,3] hydrogen shift |
| O=C1CC#CC=C1O | 4.13 ± 0.01 | 0.41 ± 0.02 | [1,5] hydrogen shift |
| O=CC1C=C=CC1=O | 4.94 ± 0.09 | 0.87 ± 0.01 |  |

---

**C=C1B[C@@H](C#N)[C@@]1(N)NS**

| product | barrier (eV) | reaction energy (eV) | kind |
|---|---|---|---|
| C=C(/[BH-]=C/C#N)/C(N)=[NH+]/S | 0.56 ± 0.03 | -0.42 ± 0.03 | ring opening |
| C=C1BC(C#N)/C1=N\S.N | 2.55 ± 0.03 | 0.48 ± 0.03 | loss of ammonia |

---

**C/C(=C\O)NN.S=C=C1CO1**

| product | barrier (eV) | reaction energy (eV) | kind |
|---|---|---|---|
| C=C(NN)C(O)S/C=C1/CO1 | 0.64 ± 0.03 | -1.61 ± 0.03 | addition |
| C[C@@]1(NN)C(=S)C(=O)C[C@H]1O | 0.73 ± 0.09 | -3.86 ± 0.03 |  |

---

**C[C@@H]1C[C@@](F)(CF)[C@@H]1Cl**

| product | barrier (eV) | reaction energy (eV) | kind |
|---|---|---|---|
| C[C@@H]1C=C(CF)[C@@H]1Cl.F | 2.87 ± 0.03 | 0.78 ± 0.03 | loss of hydrogen fluoride |
| C[C@@H]1C/C(=C/F)[C@@H]1Cl.F | 3.11 ± 0.03 | 0.76 ± 0.03 | loss of hydrogen fluoride |
| C[C@@H]1CC(F)(F)C[C@@H]1Cl | 3.50 ± 0.03 | -1.11 ± 0.03 |  |
| C[C@@H]1CCC(F)(F)[C@@H]1Cl | 3.63 ± 0.03 | -1.08 ± 0.03 |  |
| CC1=CC(F)(CF)C1.Cl | 3.85 ± 0.09 | 0.85 ± 0.03 | loss of hydrogen chloride |

---

**C[SiH2][C@@H]1C=C[C@@H](C)N1**

| product | barrier (eV) | reaction energy (eV) | kind |
|---|---|---|---|
| C[SiH2]N1C=CCC1C | 3.23 ± 0.03 | -0.83 ± 0.02 |  |